Lowest calculated barriers found (gas phase, electronic energies; products apart, ions in contact; closed-shell steps only; machine-learned potential)

reaction, barrier, reaction energy (kJ/mol)
CC(C)C(C)(O)N(C)C>>CC(=O)C(C)C.CNC,147 ± 3,+30 ± 3
CC(C)C(C)(O)N(C)C>>C=C(C(C)C)N(C)C.O,306 ± 3,+52 ± 3
CC(C)C(C)(O)N(C)C>>CC(=O)N(C)C.CCC,309 ± 3,-27 ± 3
CC(C)C(C)(O)N(C)C>>C.CC(C)C(=O)N(C)C,310 ± 3,-36 ± 3
CC(C)C(C)(O)N(C)C>>C.CC(C)=C(O)N(C)C,372 ± 3,+72 ± 3
C[C@@H](CO)[C@]1(F)C[C@H]1CO>>C[C@@H](CO)[C@@](C)(F)/C=C/O,303 ± 3,-46 ± 3
C[C@@H](CO)[C@]1(F)C[C@H]1CO>>C=C1C[C@@]1(F)[C@@H](C)CO.O,341 ± 3,+107 ± 3
C[C@@H](CO)[C@]1(F)C[C@H]1CO>>C=O.CC[C@]1(F)C[C@H]1CO,405 ± 3,+82 ± 3
C[Si](C)(C)/C=C(/N)[O-]>>C[Si](C)(C)/C=C(/[NH-])O,160 ± 2,+54 ± 2
C[Si](C)(C)/C=C(/N)[O-]>>C[Si](C)(C)C#C[O-].N,228 ± 2,+37 ± 2
C=NSC(=C)OC>>C#N.COC(C)=S,122 ± 2,-84 ± 2
C=NSC(=C)OC>>CO[C-]1CCN=[S+]1,169 ± 2,+37 ± 2
C=NSC(=C)OC>>C#COC.CN=S,341 ± 2,+261 ± 9